Calculated relative energies of isomers, kcal/mol (electronic energies, gas phase; best shapes found; machine-learned potential, ±0.4 kcal/mol)

C=C1CC(=O)S1 < C=C=CC(=O)S < C#CCC(=O)S < C#CCC(O)=S < C#C/C=C(/O)S < O=C(S)C1C=C1 < SC1C=C=CO1
0.0, 17.6, 21.8, 25.0, 34.2, 37.6, 71.0

CC/N=C(\Br)C=O < C/C=N/C(Br)=C/O < C/C=N\C(Br)=C\O < O/C=C(/Br)N1CC1
0.0, 2.6, 9.6, 26.5